Isomers, calculated energies in kcal/mol (gas phase, electronic energies; best shapes found; from a machine-learned potential, ±0.6 kcal/mol)

CCC1=CC=CN(C=O)C1  0
CCC1(C=O)C=CC=NC1  17
CC[C@H]1C=C[C@H]2[C@@H]1N2C=O  25
C=C(/C=C\C=N\C=O)CC  26
CCC1=CCC=[N+](C=O)[CH-]1  35
CCc1ccc[n+]([CH-]O)c1  36
CC[C@]12C=C[C@@H]3O[C@H]1N3C2  59

SC1COCO1  0
O=CCOCS  5
OCOC1CS1  5
OCO/C=C/S  8
OCOCC=S  9
[CH2-][OH+]COC=S  92

C[C@@H]1[C@@H](C)NC[C@H]1C=S  0
C/C=C(\C=S)CNCC  15
C/C=[NH+]/C/C(=C/[S-])CC  41

C=CC(Cl)(Br)C=C=S  0
C=CC(Cl)=C=C(S)Br  8
C=CC(Br)=C=C(S)Cl  9
C[C@H]1C(=C=S)[C@@]1(Cl)Br  13
C=CC(Cl)(Br)C#CS  16

C/C=C\C([SiH2]C)C(C)=O  0
C[SiH2][C@H]1[C@H](C)[C@@H]1C(C)=O  4
C=CC(/C=C(/C)O)[SiH2]C  13

CC#CC#CCCl  0
C=C=C=C=CCCl  9
ClCC#CC1=CC1  25